[1,5] hydrogen shift, calculated (gas phase, no zero-point energy; closed-shell steps only)

reaction energy, barrier in kJ/mol
- CC(F)(CO)C(=O)/N=C\O → CC(F)(CO)/C(O)=N/C=O: 1 ± 3, 32 ± 3
- B1CCC2=NCC=C2O1 → B1CCc2[nH]ccc2O1: -37 ± 3, 154 ± 3
- C/C=C/C(N=O)=C(\C)CN → C=C(CN)/C(=C\CC)N=O: 0 ± 3, 162 ± 3
- CC(N)=C=C=N/C=N/NN → CC(=N)C#CN/C=N/NN: 6 ± 3, 190 ± 3
- C=CC=C=CCC1CC1 → C/C=C\C#CCC1CC1: -12 ± 2, 201 ± 2
- O=C(O)C=C=CCCC(=O)O → O=C(O)CCC#CC=C(O)O: 78 ± 2, 217 ± 2
- C=N/C(=C/N)C(O)C(C)=N → C/N=C(/C=[NH2+])C([O-])C(C)=N: 184 ± 3, 219 ± 9
- COC(=O)C=C=CCC=O → CO/C(O)=C/C#CCC=O: 72 ± 2, 219 ± 2
- CC1=CCC=C=C1N → CC1=C(N)C#CCC1: 72 ± 2, 234 ± 2
- CC=C=CC(N)=O → CC#C/C=C(\[NH3+])[O-]: 150 ± 2, 262 ± 2